Partners for C#CCC(C)Br: lowest computed barriers found (electronic energies, gas phase; relative to separate molecules; from a machine-learned potential, ±0.7 kcal/mol)

methylborane: CB/C=C/CC(C)Br, barrier -1.7 kcal/mol, ΔE -50.9 kcal/mol
dimethylborane: C=C(CC(C)Br)B(C)C, barrier 5.9 kcal/mol, ΔE -48.0 kcal/mol
hydroxyborane: C=C(BO)CC(C)Br, barrier 16.4 kcal/mol, ΔE -49.1 kcal/mol
acetic acid: C=C(CC(C)Br)OC(C)=O, barrier 29.5 kcal/mol, ΔE -26.1 kcal/mol
boron trifluoride: CC(Br)C/C(F)=C/B(F)F, barrier 30.6 kcal/mol, ΔE -0.4 kcal/mol
nitric acid: CC(Br)CC1=CON(O)O1, barrier 32.0 kcal/mol, ΔE -20.8 kcal/mol
2-methoxybutadiene: C=C(OC)[C@@H](C)C=C=C[C@@H](C)Br, barrier 35.3 kcal/mol, ΔE -24.6 kcal/mol
hydrogen sulfide: C=C(S)CC(C)Br, barrier 50.2 kcal/mol, ΔE -34.3 kcal/mol